Calculated reaction path (electronic energies, gas phase; ±0.6 kcal/mol)

C/C=N\[C@H]1C[C@H]1CN → C=C/N=C/C(C)CN

Reactant (Å):
C 0.92 1.88 -2.48
C 1.30 0.53 -1.94
N 0.72 -0.14 -1.02
C -0.42 0.40 -0.36
C -1.55 -0.55 -0.08
C -0.70 -0.07 1.04
C 0.24 -1.03 1.73
N -0.49 -1.85 2.68
H 1.27 2.67 -1.81
H -0.16 1.99 -2.58
H 1.38 2.03 -3.45
H 2.17 0.05 -2.38
H -0.69 1.43 -0.58
H -1.39 -1.57 -0.40
H -2.56 -0.18 -0.18
H -1.14 0.68 1.69
H 0.69 -1.68 0.98
H 1.06 -0.46 2.18
H 0.13 -2.51 3.13
H -0.88 -1.28 3.42

Transition state (Å), 54.0 kcal/mol above it:
C 0.41 1.22 -2.47
C 1.51 0.65 -1.81
N 1.55 0.43 -0.50
C 0.50 0.97 0.14
C -1.06 0.12 -0.30
C -0.34 0.22 1.07
C 0.19 -1.07 1.63
N -0.92 -1.93 2.04
H -0.04 2.12 -2.08
H -0.53 0.57 -1.48
H 0.38 1.14 -3.55
H 2.28 0.14 -2.39
H 0.22 2.02 -0.02
H -1.06 -0.92 -0.61
H -2.02 0.62 -0.33
H -0.88 0.83 1.80
H 0.75 -1.58 0.84
H 0.90 -0.84 2.43
H -0.57 -2.84 2.33
H -1.38 -1.54 2.85

Product (Å), at -9.3 kcal/mol:
C 1.68 1.38 -2.76
C 2.15 0.95 -1.59
N 1.40 0.27 -0.63
C 0.32 0.80 -0.23
C -1.97 -0.09 0.02
C -0.63 0.13 0.72
C -0.06 -1.16 1.28
N -0.94 -1.68 2.33
H 0.65 1.23 -3.04
H -2.39 0.86 -0.33
H 2.33 1.86 -3.48
H 3.20 1.05 -1.34
H 0.02 1.80 -0.59
H -1.83 -0.74 -0.85
H -2.67 -0.56 0.70
H -0.79 0.83 1.55
H -0.00 -1.90 0.48
H 0.97 -0.99 1.62
H -0.64 -2.61 2.61
H -0.88 -1.10 3.15

Bond lengths, start to saddle to product (Å; atoms in order): C1–H10 1.09, 1.51, 4.77; C4–C5 1.51, 1.83, 2.46; C5–H10 3.83, 1.37, 1.09